Calculated reactions and barriers (electronic energies, gas phase; machine-learned potential, ±3 kJ/mol)

FCC/[C:3](C(=[CH2:1])[OH:2])=[N:4]\CS>>FCC[C:3]1([NH:4]CS)C(=[O:2])[CH2:1]1
broken O2–H5; formed C1–C3, N4–H5
Ea = 152 kJ/mol, ΔE 121 kJ/mol

OC(/C(CCF)=[N:2]/C[SH:3])=[CH2:1]>>O/C(=C(\CCF)[N:2]1C[S:3]1)[CH3:1]
broken S3–H4; formed C1–H4, N2–S3
Ea = 226 kJ/mol, ΔE 86 kJ/mol

FCC/C(=N\CS)C(=[CH2:1])[OH:2]>>FCC/C(=N\CS)C([CH3:1])=[O:2]
broken O2–H3; formed C1–H3
Ea = 276 kJ/mol, ΔE -25 kJ/mol

OC(/C(CCF)=N/[CH2:2]S)=[CH2:1]>>O/C(=C(CCF)/N=[CH:2]/S)[CH3:1]
broken C2–H3; formed C1–H3
Ea = 325 kJ/mol, ΔE -8 kJ/mol

OC/C(=N/C=[O:2])[CH3:1]>>OCC(/N=C\[OH:2])=[CH2:1]
broken C1–H3; formed O2–H3
Ea = 133 kJ/mol, ΔE 37 kJ/mol

C/[C:1](C[OH:2])=[N:3]\C=O>>C[C:1]1([NH:3]C=O)C[O:2]1
broken O2–H4; formed C1–O2, N3–H4
Ea = 195 kJ/mol, ΔE 25 kJ/mol